[1,5] hydrogen shift, calculated barrier (electronic energies, gas phase; closed-shell steps only; machine-learned potential)

barrier in kcal/mol
- CCN/C(=C\C=N)C(N)CO → CC/N=C(/C=C\N)C(N)CO: 8 ± 1
- CC1C=NC(Br)=C1 → CC1=CC(Br)=NC1: 23 ± 1
- C/C=C\C(O)=C(/O)F → CC/C=C(/O)C(=O)F: 24 ± 1
- CC/C(O)=N/C#CO → CCC(=O)N=C=CO: 27 ± 1
- CC=C=C(C)/N=C\C → C=C/N=C(C)\C=C/C: 29 ± 1
- C/C=C(/F)C(F)=C=C=S → C=C/C(F)=C(/F)C=C=S: 30 ± 1
- COC1(Cl)CC(=N)N1SS → COC1(Cl)CC(N)=[N+]1S[S-]: 30 ± 1
- CNC1=C(O)C=CC1C → CNC1C(C)=CC=C1O: 34 ± 1
- C/N=C\C=C(/C)S → C=C(S)/C=C\NC: 46 ± 1
- O=C=C(CCl)C1=CC1 → O=CC(CCl)=C1C=C1: 52 ± 1
- CCCC#CN=O → CCC=C=C=NO: 57 ± 1
- CCC(N)/C(C)=C/[SiH3] → CCC([NH3+])/C(C)=C/[SiH2-]: 73 ± 1
- CSC(=O)C(=O)OC#N → C=[S+]/C([O-])=C(\O)OC#N: 78 ± 2
- CNC1=C(O)C=CC1C → C/N=C1\C(O)=CCC1C: 79 ± 1
- CC(C)=C(F)C(=N)O → C=C(C)/C(F)=C(\N)O: 87 ± 1